O=C=COC(F)(F)F with 13 partners: lowest computed barriers found (gas phase, electronic energies; relative to separate molecules; ±0.8 kcal/mol)

| partner | products | barrier (kcal/mol) | reaction energy (kcal/mol) |
|---|---|---|---|
| vinyl alcohol | O=CC/C(O)=C/OC(F)(F)F | 1 | -40 |
| pyrrole | FC(F)(F)O/C=C1\O[C@@H]2C=C[C@H]1N2 | 7 | -3 |
| isoprene | C=C(C)[C@@H]1CC(=O)[C@H]1OC(F)(F)F | 9 | -38 |
| 1-methoxybutadiene | C=C[C@H]1[C@H](OC(F)(F)F)C(=O)[C@@H]1OC | 14 | -31 |
| hydrogen chloride | O=C(Cl)COC(F)(F)F | 17 | -39 |
| 1,3-butadiene | C=C[C@@H]1C[C@@H](OC(F)(F)F)C1=O | 17 | -36 |
| silane | O=CC([SiH3])OC(F)(F)F | 18 | -41 |
| aniline | N=C1C=CC=CC1C(=O)COC(F)(F)F | 22 | -13 |
| ethanol | CCOC(=O)COC(F)(F)F | 23 | -53 |
| boron trifluoride | FB(F)O/C(F)=C\OC(F)(F)F | 24 | -10 |
| hydrogen fluoride | O=C(F)COC(F)(F)F | 25 | -41 |
| hydrogen cyanide | O=C1N=CC1OC(F)(F)F | 34 | -19 |
| methyl vinyl ether | COC(C)OC#COC(F)(F)F | 37 | +9 |